Computed reactions, easiest found (gas phase, no zero-point energy; products apart; closed-shell steps only; machine-learned potential)

product, barrier, reaction energy (kJ/mol)

O/N=C(/CC1CO1)B(O)O
CC(=O)C/C(=N/O)B(O)O	256 ± 9	-124 ± 3
O=N[C@@H](C[C@@H]1CO1)B(O)O	289 ± 3	+78 ± 3
OBO.[O-][N+]#CCC1CO1	297 ± 3	+188 ± 3

CC(C)(C)/C(CCCl)=N/O
C=C/C(=N\O)C(C)(C)C.Cl	257 ± 3	+87 ± 3
CC(C)(C)C#[N+][O-].CCCl	319 ± 3	+130 ± 3
C=C(N=O)C(C)(C)C.CCl	337 ± 3	+178 ± 3
CC(C)(C)C#N.OCCCl	354 ± 9	-78 ± 3

C=CC/C(CS)=N/O
CC1C/C(=N/O)CS1	211 ± 2	-82 ± 2
C=CCC(=C)N=O.S	228 ± 2	+147 ± 2
C=C/C=C(\CS)NO	272 ± 2	+39 ± 2
C[C@@H]1C[C@@]1(CS)N=O	292 ± 2	+76 ± 2
C=CCC(CS)N=O	360 ± 2	+79 ± 2

O/N=C(/Cl)Cc1ccncc1
[O-]/[NH+]=C(/Cl)Cc1ccncc1	235 ± 3	+46 ± 3
O=N[C@@]1(Cl)C[C@]12C=CN=CC2	259 ± 3	+223 ± 3
O=NC(Cl)Cc1ccncc1	339 ± 3	+71 ± 3
Cc1ccncc1.[O-][N+]#CCl	347 ± 3	+190 ± 3

CC(=O)C/C(CO)=N\O
CC1(O)C/C(=N\O)CO1	170 ± 3	-14 ± 3
C=C(O)C/C(CO)=N\O	300 ± 3	+50 ± 3
C=C(CO)N=O.CC=O	320 ± 3	+195 ± 3
CC(=O)CC(CO)N=O	359 ± 3	+83 ± 3

C=CC/C(CO)=N\O
C[C@@H]1C[C@]1(CO)N=O	182 ± 2	+73 ± 2
CC1CC(CO)=NO1	220 ± 2	-58 ± 2
CC1C/C(=N\O)CO1	235 ± 2	-52 ± 2
O/N=C1\CCCOC1	289 ± 2	-47 ± 2
OCC1=NOCCC1	302 ± 2	-40 ± 2